Computed activation energies (gas phase, electronic energies; closed-shell steps only)

From C[C@H]1O[C@@H]1C(C)(C)C
1. C=CC(O)C(C)(C)C; barrier 259 ± 1 kJ/mol
2. CC(C=O)C(C)(C)C; barrier 267 ± 9 kJ/mol

From N#Cc1ccc([C@H]2O[C@@H]2CCO)cc1
1. N#Cc1ccc(C(O)/C=C/CO)cc1; barrier 271 ± 4 kJ/mol
2. N#CC1=CC/C(=C\C(=O)CCO)C=C1; barrier 297 ± 4 kJ/mol
3. C=O.C[C@H]1O[C@@H]1c1ccc(C#N)cc1; barrier 404 ± 4 kJ/mol  (loss of formaldehyde)

From FC(F)(F)[C@H]1O[C@@H]1c1ccco1
1. O=C(/C=C1\CC=CO1)C(F)(F)F; barrier 261 ± 4 kJ/mol
2. O=C(CC(F)(F)F)c1ccco1; barrier 291 ± 9 kJ/mol

From C1O[C@H]1[C@H]1CO1
1. O=CCC1CO1; barrier 246 ± 8 kJ/mol
2. CC(=O)C1CO1; barrier 263 ± 9 kJ/mol

From C=CC[C@H]1O[C@@H]1CO
1. C=CCC(C=O)CO; barrier 236 ± 2 kJ/mol
2. C=CCCC(=O)CO; barrier 255 ± 8 kJ/mol
3. C=CCC(=O)CCO; barrier 258 ± 8 kJ/mol
4. C=CCC(O)/C=C/O; barrier 273 ± 1 kJ/mol
5. C=CCC(O)/C=C\O; barrier 287 ± 1 kJ/mol
6. C1COC[C@H]2O[C@@H]2C1; barrier 348 ± 1 kJ/mol
7. C=CCC1OC1=C.O; barrier 350 ± 1 kJ/mol  (loss of water)
8. C=CCCOC1CO1; barrier 360 ± 1 kJ/mol

From C=C[C@H]1O[C@H]1c1ccccc1
1. C1=CC2=COC=CCC2C=C1; barrier 167 ± 2 kJ/mol  ([3,3] sigmatropic shift)

From C[C@H]1O[C@H]1N
1. CC(O)C=N; barrier 143 ± 1 kJ/mol
2. CC(=O)CN; barrier 171 ± 1 kJ/mol
3. C=CC(N)O; barrier 256 ± 2 kJ/mol
4. CCC(N)=O; barrier 269 ± 8 kJ/mol

From C[Si](C)(C)[C@H]1O[C@H]1C#N
1. C[Si](C)(C)O/C=C/C#N; barrier 184 ± 9 kJ/mol
2. C[Si](C)(C)CC(=O)C#N; barrier 266 ± 9 kJ/mol